Easiest reactions found, calculated (gas phase, no zero-point energy; reactants and products apart; closed-shell steps only)

O=C(O)C(O)CF
- OC1(O)OC1CF: reaction energy +133 ± 2 kJ/mol, barrier 232 ± 2 kJ/mol
- C=CO.F.O=C=O: reaction energy +19 ± 2 kJ/mol, barrier 247 ± 2 kJ/mol
- O.O=CCF.[C-]#[O+]: reaction energy +130 ± 2 kJ/mol, barrier 247 ± 2 kJ/mol
- C=C(O)C(=O)O.F: reaction energy +22 ± 2 kJ/mol, barrier 265 ± 2 kJ/mol
- OC(O)=C(O)CF: reaction energy +106 ± 2 kJ/mol, barrier 325 ± 2 kJ/mol
- F.O=CCC(=O)O: reaction energy +14 ± 2 kJ/mol, barrier 327 ± 2 kJ/mol
- O=C(O)C(F)CO: reaction energy +12 ± 2 kJ/mol, barrier 328 ± 2 kJ/mol
- O=C=O.OCCF: reaction energy -19 ± 2 kJ/mol, barrier 334 ± 2 kJ/mol
- O.O=C=C(O)CF: reaction energy +191 ± 2 kJ/mol, barrier 362 ± 2 kJ/mol

---

CCCC(O)C1CC1
- C=CCC(O)CCC: reaction energy -31 ± 1 kJ/mol, barrier 294 ± 8 kJ/mol
- CC/C=C/C1CC1.O: reaction energy +49 ± 1 kJ/mol, barrier 298 ± 1 kJ/mol
- CC/C=C\C1CC1.O: reaction energy +53 ± 1 kJ/mol, barrier 298 ± 1 kJ/mol
- CCCC(=O)CCC: reaction energy -96 ± 1 kJ/mol, barrier 313 ± 1 kJ/mol
- CC/C=C(/O)CCC: reaction energy -46 ± 1 kJ/mol, barrier 321 ± 9 kJ/mol
- CCCC=C1CC1.O: reaction energy +96 ± 1 kJ/mol, barrier 327 ± 1 kJ/mol
- CCC/C=C\CCO: reaction energy -22 ± 1 kJ/mol, barrier 339 ± 1 kJ/mol
- CCC.O=CC1CC1: reaction energy +44 ± 1 kJ/mol, barrier 362 ± 1 kJ/mol

---

C=C=CF.C=CO
- O=CCC/C=C\F: reaction energy -206 ± 2 kJ/mol, barrier 102 ± 2 kJ/mol
- C=CC(F)CC=O: reaction energy -204 ± 2 kJ/mol, barrier 118 ± 2 kJ/mol
- C#CC(F)CCO: reaction energy -100 ± 2 kJ/mol, barrier 130 ± 2 kJ/mol
- C#C[C@@H](F)[C@H](C)O: reaction energy -114 ± 2 kJ/mol, barrier 144 ± 2 kJ/mol
- CC(O)CC#CF: reaction energy -56 ± 2 kJ/mol, barrier 175 ± 2 kJ/mol

---

CCCC(O)c1ccc(OC)cc1
- CCC.COc1ccc(C=O)cc1: reaction energy +40 ± 2 kJ/mol, barrier 371 ± 2 kJ/mol

---

C/C(=C(\F)C#CF)C1C[SiH2]1
- CC1=CC[SiH2]C(F)=C=C1F: reaction energy -175 ± 3 kJ/mol, barrier 105 ± 3 kJ/mol

---

C=C(PC)SC.C=NC(=C)N=C
- C=N/C(C)=N/CP(C)C(=C)SC: reaction energy -130 ± 4 kJ/mol, barrier 126 ± 9 kJ/mol

---

C=CNCON.O=CC1C=C1O
- NOC/N=C/C[C@@H](O)[C@H]1C=C1O: reaction energy -82 ± 4 kJ/mol, barrier 81 ± 4 kJ/mol
- NOC/N=C/C[C@@H]1[C@@H](O)[C@H]1C=O: reaction energy -202 ± 4 kJ/mol, barrier 108 ± 4 kJ/mol

---

C#CCC1=NC(C)OC1
- C=C1CC12COC(C)=N2: reaction energy -10 ± 3 kJ/mol, barrier 215 ± 3 kJ/mol
- C#CCC(C=O)/N=C/C: reaction energy +38 ± 3 kJ/mol, barrier 261 ± 3 kJ/mol
- C#CC/C(CO)=N/C=C: reaction energy +89 ± 3 kJ/mol, barrier 267 ± 3 kJ/mol
- C#CCC(C=O)/N=C\C: reaction energy +48 ± 3 kJ/mol, barrier 274 ± 3 kJ/mol
- C#C/C=C1\COC(C)N1: reaction energy +14 ± 3 kJ/mol, barrier 286 ± 3 kJ/mol
- C#CC[C-]1COC(C)=[NH+]1: reaction energy +179 ± 3 kJ/mol, barrier 312 ± 3 kJ/mol